Computed reactions and barriers (electronic energies, gas phase; relative to separate molecules; ±1 kcal/mol)

CS(=O)C[N:1]=[N+]=[N-:2].Nc1ccc[cH:3][cH:4]1 → CS(=O)C[N:1]1N=[N:2][CH:3]2C=CC=C(N)[CH:4]12 ([3+2] cycloaddition): formed N1-C4, N2-C3; energy change -1 kcal/mol; barrier 30 kcal/mol